Calculated barriers for different R in [R]C=C=C with cyanomethanide (addition) (gas phase, electronic energies; relative to the pair in contact; lowest routes found; machine-learned potential, ±2 kJ/mol)

R = chloro: C=C=CCl.[CH2-]C#N → [CH2-]/C(=C\Cl)CC#N

R,barrier relative to R = H / kJ/mol,reaction energy / kJ/mol
methoxymethyl,4,-119
H,0,-98
ethyl,7,-94
trifluoromethoxy,-23,-151
chloro,-23,-138
methyl,5,-96
amino,21,-72
2-furyl,-1,-140
(R = H: 49 kJ/mol)